Lowest calculated barriers found (gas phase, no zero-point energy; products apart; from a machine-learned potential, ±0.5 kcal/mol)

Reactions of C[C@@]12OC=CC[C@@H]1[C@H](O)CO2
→ C=CC=O.CC1=CC(O)CO1: barrier 54 kcal/mol, energy change 30 kcal/mol  (retro-[4+2] cycloaddition)
→ C=C1OC[C@@H](O)[C@H]1CCC=O: barrier 57 kcal/mol, energy change 13 kcal/mol
→ C=C1OC[C@@H](O)[C@H]1C/C=C\O: barrier 61 kcal/mol, energy change 18 kcal/mol
→ C=C1OC=CC[C@@H]1[C@H](O)CO: barrier 67 kcal/mol, energy change 16 kcal/mol
→ C[C@@]12OC=CC[C@@H]1C=CO2.O: barrier 78 kcal/mol, energy change 15 kcal/mol  (loss of water)
→ CC(=O)[C@@H]1C[C@H](C=O)C[C@H]1O: barrier 83 kcal/mol, energy change -9 kcal/mol
→ CC1(OCC=O)CCC=CO1: barrier 89 kcal/mol, energy change 12 kcal/mol
→ CO[C@]1(C)OC=CC[C@@H]1C=O: barrier 90 kcal/mol, energy change 10 kcal/mol